Easiest reactions found, calculated (gas phase, electronic energies; products apart; closed-shell steps only)

From NN(CF)PC(=O)F
1. [NH3+]N(CF)/P=C(/[O-])F; barrier 168 ± 2 kJ/mol; reaction energy 97 ± 2 kJ/mol
2. F.NN(CF)P=C=O; barrier 199 ± 3 kJ/mol; reaction energy 81 ± 2 kJ/mol
3. NN(CF)/P=C(/O)F; barrier 250 ± 2 kJ/mol; reaction energy 94 ± 2 kJ/mol
4. NN(CF)P(F)C=O; barrier 267 ± 3 kJ/mol; reaction energy -36 ± 2 kJ/mol
5. N[NH+]([CH-]F)PC(=O)F; barrier 389 ± 2 kJ/mol; reaction energy 281 ± 2 kJ/mol
From CBC(C)(O)OC#CON
1. C[BH-](C(C)=[OH+])C(=C=O)ON; barrier 12 ± 3 kJ/mol; reaction energy -148 ± 3 kJ/mol
2. CBC(C)=O.NOC=C=O; barrier 82 ± 3 kJ/mol; reaction energy -86 ± 3 kJ/mol
3. CBC(C)=O.NOC#CO; barrier 177 ± 3 kJ/mol; reaction energy 59 ± 3 kJ/mol
From COC(=O)/C(=C/Cl)CN
1. COC1(O)NC/C1=C\Cl; barrier 276 ± 3 kJ/mol; reaction energy 130 ± 3 kJ/mol
2. C=N.COC(O)=C=CCl; barrier 288 ± 3 kJ/mol; reaction energy 280 ± 3 kJ/mol
3. C=O.NC/C([C]O)=C\Cl; barrier 443 ± 3 kJ/mol; reaction energy 343 ± 3 kJ/mol
From CC(C)(Cl)OC(C)(C)CO
1. C=C(C)CO.CC(C)(O)Cl; barrier 230 ± 3 kJ/mol; reaction energy 61 ± 3 kJ/mol
2. C=O.CC(C)OC(C)(C)Cl; barrier 411 ± 3 kJ/mol; reaction energy 74 ± 3 kJ/mol
From ClC1=CC(Cl)(Br)CO1
1. ClC1=CC(Cl)(Br)OC1; barrier 120 ± 2 kJ/mol; reaction energy -3 ± 2 kJ/mol
2. ClC1(Cl)C=C(Br)CO1; barrier 142 ± 2 kJ/mol; reaction energy -3 ± 2 kJ/mol
3. O=C(Cl)/C=C(/Cl)CBr; barrier 178 ± 3 kJ/mol; reaction energy -53 ± 2 kJ/mol
4. O=C(Cl)/C=C(/Br)CCl; barrier 202 ± 2 kJ/mol; reaction energy -44 ± 2 kJ/mol
5. ClC1=C[C@H](Cl)[C@H](Br)O1; barrier 266 ± 3 kJ/mol; reaction energy 3 ± 2 kJ/mol
From C/C(CO)=N/P
1. CC1(NP)CO1; barrier 266 ± 2 kJ/mol; reaction energy 39 ± 2 kJ/mol
2. C=C(CO)NP; barrier 266 ± 2 kJ/mol; reaction energy 4 ± 2 kJ/mol
3. CC1=NPOC1.[H][H]; barrier 267 ± 2 kJ/mol; reaction energy -5 ± 2 kJ/mol
4. CC#N.OCP; barrier 381 ± 2 kJ/mol; reaction energy 27 ± 2 kJ/mol
5. C/C(C=O)=N/P.[H][H]; barrier 393 ± 2 kJ/mol; reaction energy 108 ± 2 kJ/mol
From FC1(C=S)NCC12NN2
1. N=C1CNC(F)=CSN1; barrier 143 ± 3 kJ/mol; reaction energy -226 ± 3 kJ/mol
2. F/C(=C/S)NCC1=NN1; barrier 154 ± 3 kJ/mol; reaction energy 13 ± 3 kJ/mol
3. F[C@]12NCC3(NN3)[C@H]1S2; barrier 162 ± 3 kJ/mol; reaction energy -93 ± 3 kJ/mol
4. F/C(=C\S)NCC1=NN1; barrier 166 ± 3 kJ/mol; reaction energy 23 ± 3 kJ/mol
5. NN[C@]12CN1[C@]2(F)C=S; barrier 367 ± 3 kJ/mol; reaction energy 47 ± 3 kJ/mol
From CC(=O)C#CCC(O)=S
1. CC(=O)C#CCC(=O)S; barrier 124 ± 3 kJ/mol; reaction energy -12 ± 3 kJ/mol
2. C=C=CC(C)=O.O=C=S; barrier 163 ± 3 kJ/mol; reaction energy -61 ± 3 kJ/mol
3. CC(=O)C1=C=CC(O)S1; barrier 274 ± 3 kJ/mol; reaction energy 145 ± 9 kJ/mol
4. C=C(O)C#CCC(O)=S; barrier 288 ± 3 kJ/mol; reaction energy 41 ± 3 kJ/mol
5. CC#CC(C)=O.O=C=S; barrier 324 ± 3 kJ/mol; reaction energy -55 ± 3 kJ/mol
From C=NC(C)(OC)OCC
1. C=O.CCO/C(C)=N/C; barrier 173 ± 3 kJ/mol; reaction energy 26 ± 3 kJ/mol
2. C=O.CCO/C(C)=N\C; barrier 186 ± 3 kJ/mol; reaction energy 41 ± 3 kJ/mol
3. C=NC(=C)OCC.CO; barrier 291 ± 3 kJ/mol; reaction energy 88 ± 3 kJ/mol
4. C=NC(C)=O.CCOC; barrier 317 ± 3 kJ/mol; reaction energy 26 ± 3 kJ/mol
From C[C@H]1NC[Si@@H]1C
1. C=C[SiH](C)CN; barrier 228 ± 9 kJ/mol; reaction energy -35 ± 2 kJ/mol
2. CC1[NH2+]C[Si-]1C; barrier 228 ± 2 kJ/mol; reaction energy 148 ± 2 kJ/mol
From C[BH-](C)[S+]1CC1N
1. C=CN.CBSC; barrier 134 ± 2 kJ/mol; reaction energy -25 ± 2 kJ/mol
2. CB(C)SC(C)N; barrier 193 ± 2 kJ/mol; reaction energy -164 ± 2 kJ/mol
3. CBSC(N)CC; barrier 258 ± 2 kJ/mol; reaction energy -122 ± 2 kJ/mol
From CCC1CSCN(C)O1
1. C=NCSCC(O)CC; barrier 245 ± 3 kJ/mol; reaction energy -84 ± 3 kJ/mol
2. CCC(O)CS/C=N\C; barrier 249 ± 9 kJ/mol; reaction energy -109 ± 3 kJ/mol
3. CCC(O)CS/C=N/C; barrier 271 ± 3 kJ/mol; reaction energy -116 ± 3 kJ/mol
4. C/C=C/CSCN(C)O; barrier 274 ± 3 kJ/mol; reaction energy 52 ± 3 kJ/mol
5. C/C=C\CSCN(C)O; barrier 324 ± 3 kJ/mol; reaction energy 55 ± 3 kJ/mol
6. CC[C@H]1CS[C@H](NC)O1; barrier 356 ± 3 kJ/mol; reaction energy -137 ± 3 kJ/mol